Calculated reactions, lowest barriers found (gas phase, no zero-point energy; products apart; closed-shell steps only)

**CN(C)CC#CS(C)=O**

| product | barrier (kcal/mol) | reaction energy (kcal/mol) | kind |
|---|---|---|---|
| CN(C)[CH-]C#C[S+](C)O | 39.4 ± 0.6 | +23.1 ± 0.6 | [1,5] hydrogen shift |
| CN(C)CC12C#S1(C)O2 | 44.2 ± 0.7 | +38.6 ± 0.7 |  |
| [CH2-][S+](O)C#CCN(C)C | 51.0 ± 0.6 | +30.3 ± 0.6 | [1,3] hydrogen shift |

* * *

**C#CCCC**

| product | barrier (kcal/mol) | reaction energy (kcal/mol) | kind |
|---|---|---|---|
| C=C.C=C=C | 59.9 ± 0.3 | +26.7 ± 0.2 | loss of ethylene |
| C=C=CCC | 81.9 ± 2.0 | -0.6 ± 0.2 | [1,3] shift of a group |
| C=C1CC1C | 82.8 ± 2.0 | +5.0 ± 0.2 |  |
| C#C.C=CC | 111.4 ± 0.3 | +27.9 ± 0.2 | loss of acetylene |

* * *

**CC#C[Si](C)(C)C**

| product | barrier (kcal/mol) | reaction energy (kcal/mol) | kind |
|---|---|---|---|
| C[Si](C)(C)C1=CC1 | 67.7 ± 0.5 | +27.1 ± 0.5 |  |
| C.C=C=C=[Si](C)C | 87.8 ± 0.5 | +58.0 ± 0.5 | loss of methane |
| C#CC.C=[Si](C)C | 93.3 ± 0.6 | +64.5 ± 0.5 |  |
| C.C=[Si](C)C#CC | 95.2 ± 0.5 | +52.3 ± 0.5 | loss of methane |
| CC(C)=C=[Si](C)C | 96.5 ± 0.5 | +34.2 ± 0.5 | [1,3] shift of a group |

* * *

**C#CCS**

| product | barrier (kcal/mol) | reaction energy (kcal/mol) | kind |
|---|---|---|---|
| C=C=CS | 58.5 ± 0.4 | -2.2 ± 0.3 | [1,3] shift of a group |
| C=C1CS1 | 62.0 ± 0.3 | -9.8 ± 0.3 |  |
| C=CC=S | 71.8 ± 0.3 | -19.1 ± 0.3 |  |
| SC1=CC1 | 80.3 ± 2.0 | +15.1 ± 0.3 |  |